Easiest reactions found, calculated (gas phase, no zero-point energy; relative to separate molecules; products apart, ions in contact)

Reactions of CON1C=CC1.O=C(F)N=S
* CON1C[C@H]2[C@@H]1OC(F)=[N+]2[S-], barrier 12.5 ± 2.2 kcal/mol; reaction energy -33.7 ± 2.1 kcal/mol
* C[O-].O=C(F)/N=[S+]\N1C=CC1, barrier 39.0 ± 2.1 kcal/mol; reaction energy -4.7 ± 2.1 kcal/mol

Reactions of C1=C[C@H]2N[C@H]2S1.O=C=C1CNN1
* O=C1[C@@H]2[C@H]3N[C@H]3S[C@@H]2[C@@]12CNN2, barrier 8.9 ± 0.9 kcal/mol; reaction energy -37.3 ± 0.8 kcal/mol
* O=C(C1=NNC1)[C@@H]1C[C@H]2N[C@H]2S1, barrier 20.4 ± 0.8 kcal/mol; reaction energy -48.0 ± 0.8 kcal/mol
* O=C1[C@H]2S[C@@H]3N[C@@H]3[C@H]2[C@]12CNN2, barrier 25.4 ± 0.9 kcal/mol; reaction energy -34.6 ± 0.8 kcal/mol

Reactions of FCC1CSO1.SC1=CC1
* FC[C@H]1CS[C@]2(S)C[C@@H]2O1, barrier 26.8 ± 0.7 kcal/mol; reaction energy -71.9 ± 0.7 kcal/mol

Reactions of C/C(=C\C(C)Cl)ON
* C=C/C=C(\C)ON.Cl, barrier 37.5 ± 0.6 kcal/mol; reaction energy 16.9 ± 0.6 kcal/mol
* C=C(/C=C\C)ON.Cl, barrier 39.4 ± 0.6 kcal/mol; reaction energy 20.2 ± 0.6 kcal/mol
* C=C=CC(C)Cl.[NH3+][O-], barrier 61.7 ± 0.6 kcal/mol; reaction energy 57.8 ± 0.6 kcal/mol